Isomers by computed energy, kJ/mol (gas phase, electronic energies; best shapes found)

| isomer | energy |
|---|---|
| COCC1(O)COCS1 | 0 |
| COC1(CO)COCS1 | 2 ± 3 |
| [CH]SC(CO)(CO)OC | 251 ± 3 |

---

| isomer | energy |
|---|---|
| C[C@H](N)[C@@H]1OC=CS1 | 0 |
| C[C@@]1(N)[C@H]2CO[C@@H]1S2 | 47 ± 2 |
| CC(N)/C=[S+]/C=C\[O-] | 106 ± 2 |
| CC(N)/C=[S+]\C=C/[O-] | 115 ± 2 |

---

| isomer | energy |
|---|---|
| FCN1NCC2=NS[SiH2]C21 | 0 |
| FCN1NCC(N=S)=C1[SiH3] | 144 ± 9 |
| FCN1NCC2=C1[SiH2][SH+][N-]2 | 155 ± 9 |

---

| isomer | energy |
|---|---|
| CN/C(C)=C(\C=O)C(C)=O | 0 |
| C/N=C(C)/C(=C\O)C(C)=O | 28 ± 3 |
| C=C([O-])C(=C/O)/C(C)=[NH+]/C | 229 ± 3 |

---

| isomer | energy |
|---|---|
| CC1(CO)OCC(=O)O1 | 0 |
| CC(C=O)OCC(=O)O | 35 ± 2 |
| C=C(CO)OCC(=O)O | 67 ± 2 |
| CC1(OCC(=O)O)CO1 | 97 ± 2 |

---

| isomer | energy |
|---|---|
| C=C/C(C)=N/C(C)C | 0 |
| C=C/C(C)=N\C(C)C | 2 ± 2 |
| CC1=CCN1C(C)C | 74 ± 2 |
| C=C1[CH-]C[NH+]1C(C)C | 263 ± 2 |

---

| isomer | energy |
|---|---|
| CCOCC(C)CC#N | 0 |
| CCOC(C)CC=C=N | 114 ± 3 |
| CCO[C@H]1[C@H](C)[C@@H]1C=N | 117 ± 3 |
| CCOCC(C)C=C=N | 119 ± 3 |

---

| isomer | energy |
|---|---|
| C/N=C/C(C)(C)F | 0 |
| CNC/C=C(\C)F | 47 ± 2 |
| CN[C@H]1C[C@]1(C)F | 74 ± 2 |
| C=[NH+][CH-]C(C)(C)F | 138 ± 2 |

---

| isomer | energy |
|---|---|
| C=C/N=C(/C)C=C | 0 |
| C=C1N=C(C)C1C | 7 ± 2 |
| C=C=N/C(C)=C\C | 18 ± 2 |
| C#C/N=C(/C)CC | 57 ± 2 |

---

| isomer | energy |
|---|---|
| CN=C=C(O)CN | 0 |
| C[N+](=C=C[O-])CN | 56 ± 2 |
| CN(C#CO)CN | 94 ± 2 |